Computed activation energies (gas phase, electronic energies; relative to separate molecules; closed-shell steps only; machine-learned potential)

{
 "reactant": "CCC(O)SCON",
 "reactions_kj_mol": [
  {
   "product": "CCC=O.NOCS",
   "barrier": 233,
   "error": 2
  },
  {
   "product": "CCC=S.NOCO",
   "barrier": 300,
   "error": 2
  },
  {
   "product": "CC(CO)SCON",
   "barrier": 482,
   "error": 2
  }
 ]
}

---

{
 "reactant": "C=C(C)C(C)(C=S)CCN",
 "reactions_kj_mol": [
  {
   "product": "C=CN.CC(C)=C(C)C=S",
   "barrier": 218,
   "error": 3
  },
  {
   "product": "CC1(C=S)CCNC1(C)C",
   "barrier": 222,
   "error": 3
  },
  {
   "product": "C/C(=C\\S)CCN.C=C=C",
   "barrier": 260,
   "error": 3
  },
  {
   "product": "C=C(C)C(=C)C.C=N.C=S",
   "barrier": 358,
   "error": 9
  }
 ]
}

---

{
 "reactant": "C1CS1",
 "reactions_kj_mol": [
  {
   "product": "C=CS",
   "barrier": 241,
   "error": 8
  },
  {
   "product": "C1=CS1.[H][H]",
   "barrier": 571,
   "error": 8,
   "type": "loss of hydrogen"
  }
 ]
}

---

{
 "reactant": "C=CCC1CS1.CO",
 "reactions_kj_mol": [
  {
   "product": "CO[C@@H](C)C[C@@H]1CS1",
   "barrier": 202,
   "error": 2,
   "type": "addition"
  },
  {
   "product": "CO[C@@H](C)C[C@H]1CS1",
   "barrier": 211,
   "error": 2,
   "type": "addition"
  },
  {
   "product": "COCCCC1CS1",
   "barrier": 232,
   "error": 2,
   "type": "addition"
  }
 ]
}

---

{
 "reactant": "O=C=NSC1CC1",
 "reactions_kj_mol": [
  {
   "product": "C1=[S+]CC1.N#C[O-]",
   "barrier": 206,
   "error": 2
  },
  {
   "product": "[O-]C1=N[S+]2CC2C1",
   "barrier": 212,
   "error": 2
  },
  {
   "product": "N#COCCC=S",
   "barrier": 241,
   "error": 2
  },
  {
   "product": "N#CO.S=C1CC1",
   "barrier": 260,
   "error": 2
  },
  {
   "product": "O=C=NCCC=S",
   "barrier": 280,
   "error": 2
  },
  {
   "product": "N#COSC1CC1",
   "barrier": 312,
   "error": 2,
   "type": "[1,3] shift of a group"
  },
  {
   "product": "OC1=NS[C@@H]2C[C@H]12",
   "barrier": 334,
   "error": 2
  }
 ]
}

---

{
 "reactant": "C=P.Fc1ccc(C2CS2)cc1",
 "reactions_kj_mol": [
  {
   "product": "F[C@]12C=C[C@]([C@@H]3CS3)(C=C1)PC2",
   "barrier": 81,
   "error": 4,
   "type": "[4+2] cycloaddition"
  },
  {
   "product": "FC1=C[C@@H]2PC[C@H]1C=C2[C@@H]1CS1",
   "barrier": 85,
   "error": 4,
   "type": "[4+2] cycloaddition"
  },
  {
   "product": "F[C@]12C=C[C@]([C@@H]3CS3)(C=C1)CP2",
   "barrier": 85,
   "error": 4,
   "type": "[4+2] cycloaddition"
  }
 ]
}

---

{
 "reactant": "C=CO.c1coc(C2CS2)c1",
 "reactions_kj_mol": [
  {
   "product": "O=CC[C@@H]1C=C([C@H]2CS2)OC1",
   "barrier": 149,
   "error": 3,
   "type": "addition"
  },
  {
   "product": "O=CC[C@@]1([C@H]2CS2)C=CCO1",
   "barrier": 194,
   "error": 3,
   "type": "addition"
  }
 ]
}

---

{
 "reactant": "COC(CP)OC",
 "reactions_kj_mol": [
  {
   "product": "C=COC.COP",
   "barrier": 262,
   "error": 2
  },
  {
   "product": "CO.CO/C=C\\P",
   "barrier": 271,
   "error": 2,
   "type": "loss of methanol"
  },
  {
   "product": "COC.O=CCP",
   "barrier": 322,
   "error": 2
  },
  {
   "product": "COCC(P)OC",
   "barrier": 360,
   "error": 2
  },
  {
   "product": "COC(C)(P)OC",
   "barrier": 398,
   "error": 2
  },
  {
   "product": "C.COC(=O)CP",
   "barrier": 450,
   "error": 2,
   "type": "loss of methane"
  }
 ]
}

---

{
 "reactant": "COC1=[NH+]C([N+](=O)[O-])C=C1",
 "reactions_kj_mol": [
  {
   "product": "C[C@@H]1C(=O)[NH+]=C[C@@H]1[N+](=O)[O-]",
   "barrier": 329,
   "error": 3
  }
 ]
}

---

{
 "reactant": "N[C@@]12CS[C@]1(C#CCl)C2",
 "reactions_kj_mol": [
  {
   "product": "N=C1CSC(=C=CCl)C1",
   "barrier": 98,
   "error": 3
  },
  {
   "product": "NC1=CSC(=C=CCl)C1",
   "barrier": 172,
   "error": 3
  },
  {
   "product": "NC12CSC(Cl)=C=C1C2",
   "barrier": 263,
   "error": 3,
   "type": "[1,3] shift of a group"
  },
  {
   "product": "CC1(C#CCl)SCC1=N",
   "barrier": 366,
   "error": 3
  },
  {
   "product": "CSC1(C#CCl)CC1=N",
   "barrier": 426,
   "error": 3
  }
 ]
}

---

{
 "reactant": "C=C1CC(F)O1.N[Si@H]1[C@@H]2C[C@@H]21",
 "reactions_kj_mol": [
  {
   "product": "C=C1C[C@@H](F)O[Si@H](N)[C@H]2C[C@@H]12",
   "barrier": 139,
   "error": 4
  },
  {
   "product": "C[C@@]1(N[Si@H]2[C@@H]3C[C@@H]32)C[C@H](F)O1",
   "barrier": 249,
   "error": 3,
   "type": "addition"
  }
 ]
}

---

{
 "reactant": "C=C(C)C1CS1.C=CN(C)C",
 "reactions_kj_mol": [
  {
   "product": "C=C(CCCN(C)C)C1CS1",
   "barrier": 151,
   "error": 3,
   "type": "addition"
  },
  {
   "product": "C=C(C[C@@H](C)N(C)C)[C@H]1CS1",
   "barrier": 161,
   "error": 3,
   "type": "addition"
  },
  {
   "product": "C/C(CC(C)N(C)C)=C1/CS1",
   "barrier": 169,
   "error": 3,
   "type": "addition"
  }
 ]
}